Isomers, calculated energies in kcal/mol (gas phase, no zero-point energy; best shapes found; ±0.7 kcal/mol)

| isomer | energy |
|---|---|
| CC(C(N)=O)C1=C(O)PCO1 | 0.0 |
| C[C@H](C(N)=O)[C@@]12OCP1[C@H]2O | 18.4 |
| CC(C(N)=O)C1=C(O)[P-]C[OH+]1 | 51.0 |

---

| isomer | energy |
|---|---|
| CCP1CCC(C)(F)O1 | 0.0 |
| CCP(CC)CC(=O)F | 11.4 |
| C=C(F)OP(CC)CC | 27.0 |